Easiest reactions found, calculated (electronic energies, gas phase; products apart; machine-learned potential, ±0.8 kcal/mol)

{"reactant": "C[C@H]1NC(=O)C(=C=O)C[C@H]1O", "reactions_kcal_mol": [{"product": "C[C@H]1N=C(O)C(=C=O)C[C@H]1O", "reaction_energy": 11, "barrier": 44, "type": "[1,3] hydrogen shift"}, {"product": "C[C@H]1NC(=O)[C@@H]2C[C@H]1O2.[C-]#[O+]", "reaction_energy": 19, "barrier": 72, "type": "loss of carbon monoxide"}, {"product": "CC1C=CC(=C=O)C(=O)N1.O", "reaction_energy": 10, "barrier": 72, "type": "loss of water"}, {"product": "C[C@H]1NC(O)=C2C[C@H]1OC2=O", "reaction_energy": 23, "barrier": 78}, {"product": "C[C@H]1NC(=O)[C@H]2C[C@H]1OC2=O", "reaction_energy": 76, "barrier": 97}, {"product": "C[C@@H]1[C@H](O)C[C@@]23C(=O)O[C@@H]2N13", "reaction_energy": 46, "barrier": 104}, {"product": "CCNC(=O)C(=C=O)CC=O", "reaction_energy": 12, "barrier": 108}]}